Lowest calculated barriers found (electronic energies, gas phase; products apart, ions in contact)

C/C=N/C(C)(N)Br

| product | reaction energy (kcal/mol) | barrier (kcal/mol) | kind |
|---|---|---|---|
| C/C=N/C(C)=[NH2+].[Br-] | 4.0 ± 0.5 | 10.5 ± 0.5 | dissociation |
| Br.C=C(N)/N=C/C | 21.5 ± 0.5 | 18.4 ± 0.5 | loss of hydrogen bromide |
| CC(=N)NC(C)Br | -7.6 ± 0.5 | 51.1 ± 0.5 |  |
| C/C=N/C(N)CBr | 7.3 ± 0.5 | 53.5 ± 0.5 |  |


C=C=C1N[SiH2]C2N=C12

| product | reaction energy (kcal/mol) | barrier (kcal/mol) | kind |
|---|---|---|---|
| C=C=C1N[SiH-]C2[NH+]=C12 | 31.1 ± 2.1 | 40.5 ± 0.6 | hydrogen shift |
| C#CC1=[NH+][SiH2]C=C1[NH-] | -15.6 ± 2.1 | 41.2 ± 2.2 |  |
| C=CC1=N[SiH2]C2N=C12 | -15.8 ± 0.6 | 59.3 ± 0.6 | [1,3] hydrogen shift |
| C=C[C-]1[NH+]=[SiH]C2N=C12 | 8.7 ± 2.1 | 60.3 ± 0.6 | [1,4] hydrogen shift |
| C#CC1=C=NC[SiH2]N1 | -5.3 ± 0.6 | 65.1 ± 0.6 |  |
| C=C=C1[N-][SiH2]C2[NH+]=C12 | 40.9 ± 0.6 | 68.8 ± 0.6 | hydrogen shift |
| C=CC1=C2N=C2[SiH2]N1 | 5.9 ± 0.6 | 99.5 ± 0.6 | [1,5] hydrogen shift |